Easiest reactions found, calculated (electronic energies, gas phase; relative to separate molecules; from a machine-learned potential)

{
 "reactant": "C#CCC1CS1.Oc1ccccc1",
 "reactions_kj_mol": [
  {
   "product": "C=C(C[C@@H]1CS1)[C@H]1C=CC=CC1=O",
   "reaction_energy": -77,
   "barrier": 138,
   "error": 4,
   "type": "addition"
  },
  {
   "product": "C=C(CC1CS1)Oc1ccccc1",
   "reaction_energy": -128,
   "barrier": 215,
   "error": 4,
   "type": "addition"
  },
  {
   "product": "O[C@@H]1C=CC=C[C@H]1C=C=C[C@@H]1CS1",
   "reaction_energy": 48,
   "barrier": 220,
   "error": 4,
   "type": "addition"
  },
  {
   "product": "C#CC[C@@]1([C@H]2C=CCC(O)=C2)CS1",
   "reaction_energy": 34,
   "barrier": 306,
   "error": 4,
   "type": "addition"
  }
 ]
}

{
 "reactant": "FC1=C(Cl)C2CN2S1",
 "reactions_kj_mol": [
  {
   "product": "F[C-]1[S+]=NCC=C1Cl",
   "reaction_energy": 16,
   "barrier": 51,
   "error": 3,
   "type": "ring opening"
  },
  {
   "product": "C=N/C=C(/Cl)C(F)=S",
   "reaction_energy": -48,
   "barrier": 176,
   "error": 2
  },
  {
   "product": "Cc1nsc(F)c1Cl",
   "reaction_energy": -183,
   "barrier": 182,
   "error": 9
  }
 ]
}